Calculated reaction energies (gas phase, no zero-point energy; reactants and products apart; closed-shell steps only; ±0.6 kcal/mol)

From CC(=O)S.FC1=C[C@H]2O[C@@H]12
- CC(=S)O[C@@]1(F)C[C@H]2O[C@H]21: reaction energy -34.8 kcal/mol
From CC(C)=CSC(O)(P)N=N
- CC(C)(C=S)N/N=C(\O)P: reaction energy -9.2 kcal/mol
- CC(C)(C=S)N/N=C(/O)P: reaction energy -6.8 kcal/mol
- CC(C)C=S.N=NC(O)=P: reaction energy 21.8 kcal/mol
- CC(C)C=S.N=NC(=O)P: reaction energy 16.2 kcal/mol
- CC(C)=C=S.N/N=C(\O)P: reaction energy 12.2 kcal/mol
- CC(C)=CS.N=NC(O)=P: reaction energy 20.3 kcal/mol
From CC(Cl)C1=NCCSC1
- C=CC1=NCCSC1.Cl: reaction energy 18.8 kcal/mol
- C=NC(=C)C(C)Cl.C=S: reaction energy 48.8 kcal/mol
- C/C=C1/CSCC=N1.Cl: reaction energy 16.8 kcal/mol
- C/C(Cl)=C1/CSCCN1: reaction energy 4.7 kcal/mol
- C=C(NCC=S)C(C)Cl: reaction energy 20.4 kcal/mol
- C=C/N=C(\CS)C(C)Cl: reaction energy 17.3 kcal/mol
From C=C1C2=NC12Br.OC(Cl)CBr
- C=C1C(Br)=N[C@H]1[C@@](O)(Cl)CBr: reaction energy -79.5 kcal/mol
From CN(O)C(CN)NO
- CNO.NC/C=N/O: reaction energy 10.9 kcal/mol
- CN(O)C(=N)CN.O: reaction energy -32.6 kcal/mol
- C/N=C(/CN)NO.O: reaction energy -27.1 kcal/mol
From CCC(=O)C(N)(F)P
- CCC(=O)C(N)=P.F: reaction energy 2.8 kcal/mol
- CC[C@]1(O)P[C@]1(N)F: reaction energy 11.4 kcal/mol
From CC(C)=NC(C)(C)N=N
- CC(C)=NC(C)C.N#N: reaction energy -53.0 kcal/mol
- C.C=C(C)/N=C(/C)N=N: reaction energy 18.9 kcal/mol
From C[C@]12N[C@H]1ON2C#N
- C/C(=N\C#N)NC=O: reaction energy -95.7 kcal/mol
- CC1=NC1ON=C=N: reaction energy 1.4 kcal/mol
- CC1(N(O)C#N)C=N1: reaction energy -2.9 kcal/mol